Calculated reaction energies (gas phase, no zero-point energy; products apart; closed-shell steps only; from a machine-learned potential, ±0.7 kcal/mol)

From CN[C@@H]1[C@@H](C)[C@]1(O)C=N

| product | reaction energy (kcal/mol) | kind |
|---|---|---|
| C/N=C/C(C)/C(O)=C\N | -8 |  |
| C=CC(O)(C=N)CNC | -3 |  |
| CNCC(C)C(=O)C=N | -13 |  |

---

From C=CC(CBr)(C(=S)Cl)C(C)C

| product | reaction energy (kcal/mol) | kind |
|---|---|---|
| C/C=C(/CBr)C(=S)Cl.C=CC | 18 | loss of propene |
| C=CC.S=C(Cl)C1(CBr)CC1 | 22 | loss of propene |
| C=CC(CCl)(C(=S)Br)C(C)C | -1 |  |
| C[C@@H]1CCC[C@@]1(CBr)C(=S)Cl | -21 |  |

---

From CN[C@@]1(CN)ONC[C@]1(C)N

| product | reaction energy (kcal/mol) | kind |
|---|---|---|
| CN/C(=C\N)C(C)(N)CNO | 12 |  |
| C=C1CNOC1(CN)NC.N | 17 | loss of ammonia |
| CNC(CN)ONCC(C)=N | 12 |  |

---

From C=CN(C)/C(O)=C/C

| product | reaction energy (kcal/mol) | kind |
|---|---|---|
| C/C=C([O-])/[N+](C)=C\C | 14 | [1,5] hydrogen shift |
| C=CNC.CC=C=O | 18 |  |
| C=C[NH+](C)/C([O-])=C/C | 23 | [1,3] hydrogen shift |
| CC1C[CH-][N+](C)=C1O | 21 | ring closure (ring of 5) |